Calculated reactions, lowest barriers found (gas phase, no zero-point energy; products apart; closed-shell steps only; ±0.6 kcal/mol)

reactant: Oc1cc(-c2cccs2)[nH]n1
product: [O-]C1=N[NH+]=C(c2cccs2)C1
barrier: 78 kcal/mol
reaction energy: 21 kcal/mol

reactant: Oc1cc(-c2cccs2)[nH]n1
product: Oc1cc(C=C=CC=S)[nH]n1
barrier: 80 kcal/mol
reaction energy: 46 kcal/mol

* * *

reactant: NC1(Cl)CCCCC1=O
product: Cl.N=C1CCCCC1=O
barrier: 26 kcal/mol
reaction energy: 19 kcal/mol

reactant: NC1(Cl)CCCCC1=O
product: N=C1CCCCC1(O)Cl
barrier: 27 kcal/mol
reaction energy: 4 kcal/mol

reactant: NC1(Cl)CCCCC1=O
product: Cl.NC1=CCCCC1=O
barrier: 70 kcal/mol
reaction energy: 14 kcal/mol

reactant: NC1(Cl)CCCCC1=O
product: C=CCC(N)(Cl)C(=C)O
barrier: 80 kcal/mol
reaction energy: 35 kcal/mol

reactant: NC1(Cl)CCCCC1=O
product: C=CCC/C(O)=C(\N)Cl
barrier: 82 kcal/mol
reaction energy: 36 kcal/mol

* * *

reactant: OCCc1cc(-c2ccc(Cl)cc2)[nH]n1
product: C=O.Cc1cc(-c2ccc(Cl)cc2)[nH]n1
barrier: 94 kcal/mol
reaction energy: 21 kcal/mol